Calculated relative energies of isomers, kcal/mol (gas phase, no zero-point energy; best shapes found)

CC(=O)OC/C(O)=C/CF  0.0
C=C(O)C(CF)OC(C)=O  2.5 ± 0.7
C=C1OCC(O)(CCF)O1  14.8 ± 0.7

CC(=O)CBr  0.0
C=C(O)CBr  10.0 ± 0.4
C/C(O)=C\Br  10.9 ± 0.3
C/C(Br)=C\O  12.8 ± 0.3

C[C@@H]1OCSC[C@@H]1F  0.0
C[C@@H]1OCS[C@@H]1CF  0.9 ± 0.6
C/C=C(/F)CSCO  11.9 ± 0.6
C=CC(F)CSCO  14.3 ± 0.6
C=C(F)C(C)OCS  18.4 ± 0.6

C[C@@H]1CC(=O)NC[C@@H]1N  0.0
C[C@@H]1CC(O)=NC[C@@H]1N  9.7 ± 0.6
C[C@@H]1C[C@@]2(O)NC[C@@H]1N2  18.9 ± 0.6
C[C@@H]1C=C(O)NC[C@@H]1N  22.6 ± 0.6
C[C@H](CC=O)[C@@H](N)C=N  32.3 ± 0.6
C[C@@H]1C=C([O-])[NH2+]C[C@@H]1N  39.6 ± 0.6

CC1=NCSC1  0.0
CC1C=NCS1  4.3 ± 0.4
C=N/C(C)=C/S  23.2 ± 0.4
C=NC(C)C=S  27.1 ± 0.4

COC(CC=S)C(C)=O  0.0
COC(CC=O)CC=S  5.6 ± 0.6
CO/C(=C/CO)CC=S  12.7 ± 0.6
CO[C@@H](CC=S)[C@@H]1CO1  27.3 ± 0.6
CO[C@@H](/C=C/S)[C@@H]1CO1  29.3 ± 0.6

C/N=N\C(C=C=N)=C(/Cl)C=S  0.0
CN1NC(=C=C=N)C(Cl)=CS1  0.7 ± 0.8
C/N=N\C(=C=C=N)/C(Cl)=C\S  16.2 ± 0.8

NC/C=C(\O)CO  0.0
OC[C@@H](O)[C@@H]1CN1  17.5 ± 0.5
[NH3+]C/[C-]=C(\O)CO  70.7 ± 0.5

COC1CCCCC1=O  0.0
CO[C@@H]1C(=O)CC[C@@H]1C  2.9 ± 0.4
CO[C@@H]1C[C@@H]2C[C@@H]2[C@@H]1O  22.2 ± 0.4
C=CCCC(=O)COC  22.9 ± 0.4
C=CCC/C(O)=C/OC  29.7 ± 0.4
C=CCC(OC)C(=C)O  29.8 ± 0.4

C[C@@]1(O)CCC(=O)[C@@H]1[SiH3]  0.0
CC(=O)CCC(=O)C[SiH3]  1.1 ± 0.6
CC(=O)CC/C(O)=C/[SiH3]  10.4 ± 0.6
CC1=CCC(O)(C[SiH3])O1  11.1 ± 0.6
C=C1CC[C@@H](O)[C@H]([SiH3])O1  27.8 ± 0.6